Calculated reaction energies (gas phase, electronic energies; ±0.6 kcal/mol)

From OC1C=C(CCS)N1S
→ O/C=C/C(CCS)=N/S: ΔE -17.7 kcal/mol
→ O/C=C\C(CCS)=N\S: ΔE -24.1 kcal/mol
→ OC1CC(CCS)=[N+]1[S-]: ΔE -10.8 kcal/mol
→ O=CC/C(CCS)=N/S: ΔE -21.6 kcal/mol

From C=C1O[C@]1(C)[C@H](C)O
→ C[C@H](O)[C@]1(C)CC1=O: ΔE -4.3 kcal/mol